Computed reactions, easiest found (gas phase, no zero-point energy; reactants and products apart; closed-shell steps only)

reaction, barrier, reaction energy (kJ/mol)
C[C@@]1(OCOCl)N[C@@H](N)CO1>>C[C@@]1(OC=O)N[C@@H](N)CO1.Cl  215 ± 9  -201 ± 3
C[C@@]1(OCOCl)N[C@@H](N)CO1>>CC(N)(OCC=N)OCOCl  262 ± 3  +64 ± 3
C[C@@]1(OCOCl)N[C@@H](N)CO1>>C/C(=N/C(N)CO)OCOCl  280 ± 3  +37 ± 3
C[C@@]1(OCOCl)N[C@@H](N)CO1>>C/C(=N\C(N)CO)OCOCl  288 ± 3  +25 ± 3
ClC1CC=NO1.N=CC(O)CO>>N=C[C@@H](O)CO[C@@H]1C[C@@H](Cl)ON1  197 ± 4  -13 ± 4
CC1(C)CC(=O)N(S)C(S)C1>>CC1(C)CC(=O)[NH+](S)C([S-])C1  204 ± 3  +169 ± 3
CC1(C)CC(=O)N(S)C(S)C1>>CC(C)(CC=S)C/C(O)=N/S  208 ± 3  +98 ± 3
CC1(C)CC(=O)N(S)C(S)C1>>CC1(C)C=CN(S)C(=O)C1.S  223 ± 3  +75 ± 3
CC1(C)CC(=O)N(S)C(S)C1>>CC(C)(/C=C/S)C/C(O)=N/S  270 ± 3  +101 ± 3
CC1(C)CC(=O)N(S)C(S)C1>>CC(C)(CC=O)C/C(S)=N/S  330 ± 3  +95 ± 3
CC1(C)CC(=O)N(S)C(S)C1>>CC(C)(C)CC(=O)N(S)C=S  370 ± 3  +42 ± 3
FC12CNN1S2.N=CCC=C=O>>N=CCCC(=O)N1CC2(F)SN12  159 ± 4  -170 ± 4
C=C1CCC(Br)CC1=C>>BrC1CCC2=C(CC2)C1  188 ± 3  +38 ± 3
C=C1CCC(Br)CC1=C>>Br.C=C1C=CCCC1=C  237 ± 3  +74 ± 3
C=C1CCC(Br)CC1=C>>C=C(C)C(=C)C/C=C/Br  306 ± 3  +94 ± 3
C=C=C1C[C@@](C)(O)[C@H](Cl)[C@@H]1C>>C=CC(=C)[C@@H](C)[C@@H](Cl)C(C)=O  215 ± 3  -19 ± 3
C=C=C1C[C@@](C)(O)[C@H](Cl)[C@@H]1C>>C=C=C1CC(C)=C(Cl)C1C.O  302 ± 3  +47 ± 3
C=C=C1C[C@@](C)(O)[C@H](Cl)[C@@H]1C>>C=C=C1C=C(C)[C@H](Cl)[C@@H]1C.O  302 ± 3  +37 ± 3
C=C=C1C[C@@](C)(O)[C@H](Cl)[C@@H]1C>>C=C=C(CC(C)=O)C(C)CCl  370 ± 3  +23 ± 3
C=C=C1C[C@@](C)(O)[C@H](Cl)[C@@H]1C>>C=C=C(C)[C@@H](C)[C@@H](Cl)C(C)=O  374 ± 3  +26 ± 3
OC1COCO1.S=C=C1C=CS1>>S=C(OC1COCO1)C1=CCS1  258 ± 4  -147 ± 4
CC(=O)C(O)(O)Cl>>CC(=O)C(=O)O.Cl  101 ± 2  -7 ± 2
CC(=O)C(O)(O)Cl>>CC(O)(O)C(=O)Cl  159 ± 2  -6 ± 2
CC(=O)C(O)(O)Cl>>CC(=O)C(=O)Cl.O  216 ± 2  +43 ± 2
CC(=O)C(O)(O)Cl>>C=C(O)C(O)(O)Cl  311 ± 2  +60 ± 2
NCSC1=NCN=C1>>C=N.S=C1C=NCN1  105 ± 2  +79 ± 2
NCSC1=NCN=C1>>NCSc1cnc[nH]1  177 ± 2  -46 ± 2
NCSC1=NCN=C1>>C=N.SC1=NCN=C1  213 ± 2  +111 ± 2
NCSC1=NCN=C1>>C1=C2SCNN2CN1  371 ± 2  +154 ± 2
NCSC1=NCN=C1>>C1N=C2SCNC2N1  407 ± 2  +27 ± 2
C1NNO1>>C=O.N=N  98 ± 8  -113 ± 1
C1NNO1>>C=[NH+]N[O-]  177 ± 8  +35 ± 1
C1NNO1>>C=N.N=O  191 ± 1  -5 ± 8
CSCN(Cl)CC(C)C=O>>CSN(CCl)CC(C)C=O  171 ± 3  -67 ± 3
CSCN(Cl)CC(C)C=O>>CS/C=N/CC(C)C=O.Cl  237 ± 9  -67 ± 3
CSCN(Cl)CC(C)C=O>>CSCN(Cl)C/C(C)=C\O  296 ± 3  +28 ± 3
CSCN(Cl)CC(C)C=O>>CC(C=O)C[N+](C)(Cl)C[S-]  298 ± 3  +128 ± 3
C=CC(N)(N)N>>C=CC(=N)N.N  239 ± 2  +16 ± 2
C=CC(N)(N)N>>NCC=C(N)N  271 ± 2  -11 ± 2
C=CC(N)(N)N>>C=[C-]C(N)(N)[NH3+]  295 ± 2  +276 ± 2
C=CC(N)(N)N>>C=C.N=C(N)N  308 ± 2  +27 ± 2
C=CC(N)(N)N>>CC1NC1(N)N  324 ± 2  +41 ± 2